Lowest calculated barriers found (electronic energies, gas phase; products apart; machine-learned potential, ±0.6 kcal/mol)

N[C@@]1(O)CN[C@@H]2C[C@@H]21
- N=C1CN[C@@H]2C[C@H]12.O: activation energy 50.8 kcal/mol, ΔE 9.8 kcal/mol  (loss of water)
- C[C@H]1C=NC[C@@]1(N)O: activation energy 73.7 kcal/mol, ΔE -18.1 kcal/mol